Easiest reactions found, calculated (electronic energies, gas phase; reactants and products apart; ±4 kJ/mol)

{"reactant": "C=C(N)SC=O.OC1(F)CCN1", "reactions_kj_mol": [{"product": "CC(N)=S.OC1(F)CCN1.[C-]#[O+]", "reaction_energy": -51, "barrier": 124, "type": "loss of carbon monoxide"}, {"product": "N[C@H](CO[C@]1(F)CCN1)SC=O", "reaction_energy": -45, "barrier": 266, "type": "addition"}]}